Calculated reaction path (gas phase, electronic energies; ±0.03 eV)

N#CC1=C(C#N)OC(SS)N1 → N#C/C([O-])=C(C#N)/[NH+]=C\SS (ring opening)

Start (Å)
N 2.73 -1.88 -1.95
C 1.93 -1.24 -1.41
C 0.98 -0.42 -0.75
C -0.34 -0.30 -0.99
C -1.15 -0.98 -1.94
N -1.80 -1.53 -2.71
O -0.91 0.65 -0.20
C 0.06 0.93 0.82
S -0.31 -0.01 2.34
S -2.06 0.86 2.90
N 1.33 0.43 0.33
H 0.05 1.99 1.03
H -2.89 0.13 2.14
H 2.02 1.14 0.10

Saddle point (Å), 0.86 eV above the start
N 2.63 -2.00 -1.69
C 1.82 -1.31 -1.22
C 0.87 -0.46 -0.64
C -0.49 -0.34 -0.95
C -1.04 -1.20 -1.98
N -1.51 -1.88 -2.79
O -1.24 0.50 -0.37
C 0.32 0.98 1.06
S -0.32 -0.16 2.20
S -1.87 0.94 2.93
N 1.26 0.63 0.20
H 0.17 2.03 1.29
H -2.71 0.66 1.92
H 1.74 1.39 -0.26

Product (Å), 0.41 eV from the start
N 2.96 -1.29 -1.67
C 1.92 -0.95 -1.27
C 0.69 -0.47 -0.76
C -0.57 -1.00 -1.08
C -0.56 -2.28 -1.81
N -0.59 -3.28 -2.38
O -1.65 -0.46 -0.80
C -0.03 1.25 0.81
S -1.29 0.36 1.57
S -1.30 1.41 3.36
N 0.76 0.76 -0.11
H 0.17 2.25 1.16
H -2.41 2.11 3.10
H 1.53 1.36 -0.39

Changing bonds at start, saddle and product (Å; atoms numbered as listed): O7–C8 1.44, 2.17, 2.85